Lowest calculated barriers found (gas phase, electronic energies; reactants and products apart)

Reactions of Br.C=CC

| product | barrier (kcal/mol) | reaction energy (kcal/mol) | kind |
|---|---|---|---|
| CC(C)Br | 30 ± 1 | -24 ± 1 | addition |
| CCCBr | 37 ± 1 | -21 ± 1 | addition |
| C.C=CBr | 83 ± 1 | 3 ± 1 |  |
| C=C(C)Br.[H][H] | 87 ± 1 | 15 ± 1 |  |

---

Reactions of C/C(=C\c1ccccc1)C1CO1

| product | barrier (kcal/mol) | reaction energy (kcal/mol) | kind |
|---|---|---|---|
| C/C(=C\c1ccccc1)CC=O | 49 ± 2 | -21 ± 1 |  |
| C/C(=C/C=O)Cc1ccccc1 | 50 ± 2 | -23 ± 1 |  |

---

Reactions of OC1NCOCN1O

| product | barrier (kcal/mol) | reaction energy (kcal/mol) | kind |
|---|---|---|---|
| NCOCN(O)C=O | 42 ± 1 | -3 ± 1 |  |
| C=NC(O)N(O)CO | 53 ± 1 | 8 ± 1 |  |
| O.OC1N=COCN1 | 70 ± 1 | -32 ± 1 | loss of water |
| O.OC1=NCOCN1 | 73 ± 2 | -39 ± 1 | loss of water |
| COCNC(O)N=O | 115 ± 1 | 24 ± 1 |  |

---

Reactions of C=CC.CNC

| product | barrier (kcal/mol) | reaction energy (kcal/mol) | kind |
|---|---|---|---|
| CCCN(C)C | 51 ± 1 | -20 ± 1 | addition |
| CCCCNC | 59 ± 2 | -24 ± 1 | addition |
| CCC(C)NC | 78 ± 1 | -26 ± 1 |  |
| CNCC(C)C | 82 ± 1 | -26 ± 1 |  |

---

Reactions of CCC1(O)SC1=O

| product | barrier (kcal/mol) | reaction energy (kcal/mol) | kind |
|---|---|---|---|
| CCC(=O)C(O)=S | 9 ± 1 | -15 ± 1 |  |
| CCC(=O)C(=O)S | 12 ± 1 | -17 ± 1 |  |
| CCC(O)=S.[C-]#[O+] | 21 ± 1 | -12 ± 1 | retro-[2+1] cycloaddition |
| CCC(=S)C(=O)O | 35 ± 1 | -19 ± 1 |  |

---

Reactions of CN[C@H]1C(C)=C[C@H]1C

| product | barrier (kcal/mol) | reaction energy (kcal/mol) | kind |
|---|---|---|---|
| C/C=C\C(C)=C\NC | 28 ± 1 | -9 ± 1 | ring opening |
| C/C=C/C(C)=C\NC | 40 ± 1 | -13 ± 1 | ring opening |
| C=N.CC1=CC(C)C1 | 57 ± 1 | 17 ± 1 |  |
| CN[C@H]1[C@H](C)[C@H]2C[C@H]21 | 85 ± 1 | 7 ± 1 |  |
| CC/C=C(C)\C=N\C | 86 ± 1 | -16 ± 1 |  |
| C[C@@H]1[C@@H]2CN[C@H]1[C@@H]2C | 107 ± 1 | -8 ± 1 |  |

---

Reactions of C/C=C/C1CO1.Oc1ccccc1

| product | barrier (kcal/mol) | reaction energy (kcal/mol) | kind |
|---|---|---|---|
| CC[C@@H]([C@H]1C=CC=CC1=O)[C@@H]1CO1 | 36 ± 1 | -3 ± 1 | addition |
| C[C@H]1[C@H]([C@@H]2CO2)[C@H]2C=C[C@@H]1C(O)=C2 | 37 ± 1 | 2 ± 1 | [4+2] cycloaddition |
| C[C@H]1[C@H]([C@@H]2CO2)[C@@H]2C=C[C@H]1C(O)=C2 | 38 ± 1 | 3 ± 1 | [4+2] cycloaddition |

---

Reactions of C=C(C)C#CC.F

| product | barrier (kcal/mol) | reaction energy (kcal/mol) | kind |
|---|---|---|---|
| CC#CC(C)(C)F | 45 ± 1 | -13 ± 1 | addition |
| C=C(C)/C(F)=C\C | 49 ± 1 | -22 ± 1 | addition |
| C=C(C)/C=C(\C)F | 50 ± 1 | -24 ± 1 | addition |
| CC(C)=C=C(C)F | 52 ± 1 | -10 ± 1 | addition |
| CC=C=C(C)CF | 57 ± 1 | -8 ± 1 | addition |

---

Reactions of C/C=C\N(C)C.C1=CCC=C1

| product | barrier (kcal/mol) | reaction energy (kcal/mol) | kind |
|---|---|---|---|
| C[C@H]1[C@@H](N(C)C)[C@@H]2C=C[C@H]1C2 | 24 ± 1 | -23 ± 1 | [4+2] cycloaddition |

---

Reactions of C=C/C=C/CCO.CCO

| product | barrier (kcal/mol) | reaction energy (kcal/mol) | kind |
|---|---|---|---|
| CCOC/C=C\CCCO | 54 ± 1 | -12 ± 1 | addition |
| CC(O)C/C=C\CCCO | 54 ± 2 | -26 ± 1 | addition |
| CC(/C=C/CCO)CCO | 97 ± 1 | -19 ± 1 | addition |

---

Reactions of C=C(C)C(F)(F)F.C=[O+][O-]

| product | barrier (kcal/mol) | reaction energy (kcal/mol) | kind |
|---|---|---|---|
| CC1(C(F)(F)F)CCOO1 | -1 ± 1 | -66 ± 1 | [3+2] cycloaddition |
| CC1(C(F)(F)F)COOC1 | 0 ± 1 | -65 ± 1 | [3+2] cycloaddition |
| C=O.CC1(C(F)(F)F)CO1 | 9 ± 1 | -79 ± 1 |  |

---

Reactions of C=C(C)Br.C=[N+](C)[O-]

| product | barrier (kcal/mol) | reaction energy (kcal/mol) | kind |
|---|---|---|---|
| CN1CCC(C)(Br)O1 | 15 ± 1 | -37 ± 1 | [3+2] cycloaddition |
| CN1CC(C)(Br)CO1 | 15 ± 1 | -31 ± 1 | [3+2] cycloaddition |
| C=C(C)ON(C)CBr | 40 ± 1 | -18 ± 1 |  |
| C=NC.CC1(Br)CO1 | 50 ± 1 | -19 ± 1 |  |